Lowest calculated barriers found (gas phase, no zero-point energy; relative to separate molecules; products apart, ions in contact; closed-shell steps only; machine-learned potential)

Reactant: C=CC/C(=C/C)C(C)(C)C
Product: C=CC.CC#CC(C)(C)C
Barrier: 67 ± 1 kcal/mol
Reaction energy: 26 ± 1 kcal/mol

Reactant: C=CC/C(=C/C)C(C)(C)C
Product: C#C.C=C(CC)C(C)(C)C
Barrier: 69 ± 1 kcal/mol
Reaction energy: 34 ± 1 kcal/mol

Reactant: C=CC/C(=C/C)C(C)(C)C
Product: C/C=C(/C=C/C)C(C)(C)C
Barrier: 77 ± 1 kcal/mol
Reaction energy: -4 ± 1 kcal/mol

Reactant: C=CC/C(=C/C)C(C)(C)C
Product: C.C=CCC(C=C)=C(C)C
Barrier: 81 ± 1 kcal/mol
Reaction energy: 13 ± 1 kcal/mol

Reactant: C=CC/C(=C/C)C(C)(C)C
Product: CC1=C(C(C)(C)C)CCC1
Barrier: 101 ± 1 kcal/mol
Reaction energy: -23 ± 1 kcal/mol

Reactant: CC(C)(N)C(C)([SiH3])CCl
Product: CCC([SiH3])(Cl)C(C)(C)N
Barrier: 60 ± 1 kcal/mol
Reaction energy: -3 ± 1 kcal/mol

Reactant: CC(C)(N)C(C)([SiH3])CCl
Product: C=C(C)C(C)([SiH3])CCl.N
Barrier: 71 ± 1 kcal/mol
Reaction energy: 14 ± 1 kcal/mol

Reactant: CC(C)(N)C(C)([SiH3])CCl
Product: C.CC(=N)C(C)([SiH3])CCl
Barrier: 83 ± 2 kcal/mol
Reaction energy: 9 ± 1 kcal/mol

Reactant: CC(C)(N)C(C)([SiH3])CCl
Product: C=C([SiH3])C(C)(C)N.CCl
Barrier: 84 ± 2 kcal/mol
Reaction energy: 19 ± 1 kcal/mol

Reactant: C1CC2(C1)CCO2
Product: C=C1CCC1.C=O
Barrier: 61 ± 1 kcal/mol
Reaction energy: 16 ± 1 kcal/mol

Reactant: C1CC2(C1)CCO2
Product: OCC=C1CCC1
Barrier: 90 ± 1 kcal/mol
Reaction energy: -4 ± 1 kcal/mol

Reactant: COC(C=S)(N=S)SN(C)C
Product: C=O.CN(C)S/C(=C\S)N=S
Barrier: 47 ± 2 kcal/mol
Reaction energy: 3 ± 2 kcal/mol

Reactant: COC(C=S)(N=S)SN(C)C
Product: CN(C)/[S+]=C(\C=S)N=S.C[O-]
Barrier: 51 ± 2 kcal/mol
Reaction energy: 45 ± 2 kcal/mol

Reactant: C=C/C(CCC)=C(\C)CC
Product: C=C(CC)/C(=C\C)CCC
Barrier: 39 ± 1 kcal/mol
Reaction energy: 2 ± 1 kcal/mol

Reactant: C=C/C(CCC)=C(\C)CC
Product: C=C.C=CC(=C)C(C)CC
Barrier: 64 ± 1 kcal/mol
Reaction energy: 27 ± 1 kcal/mol

Reactant: C=C/C(CCC)=C(\C)CC
Product: C.C=C/C(=C/CC)C(=C)C
Barrier: 77 ± 2 kcal/mol
Reaction energy: 18 ± 1 kcal/mol

Reactant: C[C@H]1CC=N[C@@H]1CN
Product: C=N.CC1C=NCC1
Barrier: 59 ± 1 kcal/mol
Reaction energy: 26 ± 1 kcal/mol

Reactant: C[C@H]1CC=N[C@@H]1CN
Product: C[C@H]1C[C@@H]2NC[C@H]1N2
Barrier: 61 ± 1 kcal/mol
Reaction energy: 1 ± 1 kcal/mol

Reactant: C[C@H]1CC=N[C@@H]1CN
Product: CC1CC=N[C-]1C[NH3+]
Barrier: 66 ± 1 kcal/mol
Reaction energy: 60 ± 1 kcal/mol

Reactant: C[C@H]1CC=N[C@@H]1CN
Product: [C-]#[N+]C(CN)C(C)C
Barrier: 83 ± 1 kcal/mol
Reaction energy: 17 ± 1 kcal/mol

Reactant: C[C@H]1CC=N[C@@H]1CN
Product: CC(C)C1CNC=N1
Barrier: 83 ± 1 kcal/mol
Reaction energy: -3 ± 1 kcal/mol

Reactant: CCCO/C(C)=C(\C)Cl
Product: C=CC.CC(=O)C(C)Cl
Barrier: 45 ± 1 kcal/mol
Reaction energy: 4 ± 1 kcal/mol

Reactant: CCCO/C(C)=C(\C)Cl
Product: C=C=C(C)OCCC.Cl
Barrier: 74 ± 1 kcal/mol
Reaction energy: 30 ± 1 kcal/mol

Reactant: CCCO/C(C)=C(\C)Cl
Product: C=C=C(C)Cl.CCCO
Barrier: 80 ± 1 kcal/mol
Reaction energy: 33 ± 1 kcal/mol

Reactant: CCCO/C(C)=C(\C)Cl
Product: C[C@H](Cl)[C@]1(C)OC[C@H]1C
Barrier: 96 ± 1 kcal/mol
Reaction energy: -3 ± 1 kcal/mol

Reactant: CCCO/C(C)=C(\C)Cl
Product: C/C=C(/C)Cl.CCC=O
Barrier: 103 ± 1 kcal/mol
Reaction energy: 5 ± 1 kcal/mol

Reactant: CCOC(=S)Br.NC1=CC(Br)C1
Product: CCO[C@](S)(Br)[C@H]1C(=N)C[C@@H]1Br
Barrier: 14 ± 1 kcal/mol
Reaction energy: -17 ± 1 kcal/mol

Reactant: CCOC(=S)Br.NC1=CC(Br)C1
Product: CCO[C@](S)(Br)NC1=C[C@@H](Br)C1
Barrier: 35 ± 1 kcal/mol
Reaction energy: -8 ± 1 kcal/mol

Reactant: C=COC(C=C)C1CC1
Product: O=CCC/C=C/C1CC1
Barrier: 28 ± 1 kcal/mol
Reaction energy: -18 ± 1 kcal/mol

Reactant: C=COC(C=C)C1CC1
Product: C/C=C/C1CC1.C=C=O
Barrier: 48 ± 1 kcal/mol
Reaction energy: 2 ± 1 kcal/mol

Reactant: C=COC(C=C)C1CC1
Product: C/C=C\C1CC1.C=C=O
Barrier: 48 ± 1 kcal/mol
Reaction energy: 3 ± 1 kcal/mol

Reactant: C=COC(C=C)C1CC1
Product: C=C=CC1CC1.CC=O
Barrier: 58 ± 1 kcal/mol
Reaction energy: 16 ± 1 kcal/mol

Reactant: C=C=C(CF)CF
Product: C#CC(=C)CF.F
Barrier: 68 ± 1 kcal/mol
Reaction energy: 11 ± 1 kcal/mol

Reactant: C=C=C(CF)CF
Product: C=C1CC1(F)CF
Barrier: 74 ± 2 kcal/mol
Reaction energy: 7 ± 1 kcal/mol

Reactant: C=C=C(CF)CF
Product: C#C/C(=C/F)CF.[H][H]
Barrier: 79 ± 1 kcal/mol
Reaction energy: 37 ± 1 kcal/mol

Reactant: C=C=C(CF)CF
Product: FCC#CCCF
Barrier: 81 ± 1 kcal/mol
Reaction energy: 1 ± 1 kcal/mol

Reactant: CC[C@](C)(F)S[C@H](C)S
Product: C/C=C(\C)SC(C)S.F
Barrier: 52 ± 1 kcal/mol
Reaction energy: 13 ± 1 kcal/mol

Reactant: CC[C@](C)(F)S[C@H](C)S
Product: C=C(CC)SC(C)S.F
Barrier: 52 ± 1 kcal/mol
Reaction energy: 15 ± 1 kcal/mol

Reactant: CC[C@](C)(F)S[C@H](C)S
Product: C=CSC(C)(F)CC.S
Barrier: 65 ± 2 kcal/mol
Reaction energy: 20 ± 1 kcal/mol

Reactant: CC[C@](C)(F)S[C@H](C)S
Product: C/C=C(/C)F.CC(S)S
Barrier: 69 ± 1 kcal/mol
Reaction energy: 22 ± 1 kcal/mol

Reactant: C=COC(C=C)C(=O)O
Product: O=CCC/C=C/C(=O)O
Barrier: 28 ± 1 kcal/mol
Reaction energy: -22 ± 1 kcal/mol

Reactant: C=COC(C=C)C(=O)O
Product: C=CO/C=C/C.O=C=O
Barrier: 44 ± 1 kcal/mol
Reaction energy: -10 ± 1 kcal/mol

Reactant: C=COC(C=C)C(=O)O
Product: C=C[C@H]1O[C@@H](C)OC1=O
Barrier: 45 ± 1 kcal/mol
Reaction energy: -16 ± 1 kcal/mol

Reactant: C=COC(C=C)C(=O)O
Product: C/C=C/C(=O)O.C=C=O
Barrier: 48 ± 1 kcal/mol
Reaction energy: -3 ± 1 kcal/mol

Reactant: C=COC(C=C)C(=O)O
Product: C=C/C=C(\O)OCC=O
Barrier: 54 ± 1 kcal/mol
Reaction energy: 13 ± 1 kcal/mol

Reactant: C=COC(C=C)C(=O)O
Product: C=C=CC(=O)O.CC=O
Barrier: 55 ± 1 kcal/mol
Reaction energy: 13 ± 1 kcal/mol

Reactant: C=COC(C=C)C(=O)O
Product: C=C.C=CC(=O)C(=O)O
Barrier: 64 ± 1 kcal/mol
Reaction energy: 5 ± 1 kcal/mol

Reactant: C=COC(C=C)C(=O)O
Product: O=C(O)C1=CCCCO1
Barrier: 64 ± 1 kcal/mol
Reaction energy: -26 ± 1 kcal/mol

Reactant: C=COC(C=C)C(=O)O
Product: C=CC1OCCOC1=O
Barrier: 70 ± 1 kcal/mol
Reaction energy: -3 ± 1 kcal/mol